Ring opening: 6 computed examples (gas phase, electronic energies)

(reaction energy, barrier; kJ/mol)
- C1=CNC1 → C=CC=N: -92 ± 1, 121 ± 1
- CS[C@]1(CC=S)N[C@@H]1C → C[CH-]/[NH+]=C(/CC=S)SC: 73 ± 3, 194 ± 3
- NN1[C@H]2N[C@]21P → N[N-]C1[NH+]=C1P: -11 ± 9, 45 ± 2
- CC1=C=C(C)NC=C1 → CC#C/C(C)=C\C=N: -3 ± 2, 107 ± 2
- C1CC2(CO1)OP2 → [PH-]/[O+]=C1/CCOC1: 120 ± 2, 160 ± 9
- SS/C(=C1\CP1)C1CCCO1 → C=[PH]=C=C(SS)C1CCCO1: 171 ± 3, 229 ± 9